Calculated start, saddle point and product (gas phase, no zero-point energy; from a machine-learned potential, ±0.6 kcal/mol)

C#C[C@@](O)(Cl)[C@@H](C)N=C → C/C=N/CC=C=C(O)Cl ([3,3] sigmatropic shift)

Start (Å)
C -1.044 1.244 -2.444
C -0.635 0.361 -1.735
C -0.201 -0.727 -0.857
O -1.170 -1.718 -0.754
Cl 1.308 -1.420 -1.580
C 0.061 -0.229 0.574
C 0.560 -1.335 1.486
N 1.032 0.847 0.542
C 0.673 1.949 1.053
H -1.388 2.021 -3.082
H -1.443 -1.963 -1.643
H -0.921 0.124 0.918
H 1.562 -1.637 1.192
H 0.595 -0.961 2.508
H -0.105 -2.195 1.446
H 1.377 2.774 1.069
H -0.319 2.113 1.483

Saddle point (Å), 33 kcal/mol above the start
C -0.448 1.584 -1.431
C -0.683 0.346 -1.612
C -0.348 -0.815 -0.851
O -1.358 -1.704 -0.538
Cl 1.034 -1.672 -1.610
C 0.116 -0.243 0.711
C 0.800 -1.374 1.447
N 0.890 0.887 0.560
C 0.152 1.953 0.170
H -0.531 2.473 -2.029
H -1.596 -2.182 -1.338
H -0.901 -0.059 1.083
H 1.820 -1.483 1.091
H 0.823 -1.135 2.509
H 0.262 -2.311 1.314
H 0.722 2.868 0.036
H -0.810 2.116 0.665

Product (Å), -2 kcal/mol from the start
C -0.431 1.398 -1.347
C -0.470 0.150 -1.738
C -0.463 -1.119 -2.032
O -1.437 -1.991 -1.655
Cl 0.845 -1.843 -2.917
C 0.220 0.157 1.565
C 0.824 -1.004 2.278
N 0.838 0.771 0.642
C 0.115 1.840 -0.013
H -0.830 2.178 -1.987
H -1.442 -2.726 -2.274
H -0.794 0.453 1.862
H 1.843 -1.162 1.938
H 0.816 -0.837 3.355
H 0.236 -1.902 2.085
H 0.796 2.675 -0.177
H -0.724 2.212 0.592

Changing bonds at start, saddle and product (Å; atoms numbered as listed): C3–C6 1.54, 1.73, 3.88; C1–C9 3.96, 1.75, 1.51


CC1NCOS1 → C=NC(C)SO

Start (Å)
C -1.529 -0.998 -0.290
C -0.618 0.112 0.176
N 0.707 -0.358 0.515
C 1.609 0.739 0.307
O 1.352 1.280 -0.997
S -0.314 1.411 -1.136
H -1.675 -1.720 0.513
H -2.501 -0.602 -0.577
H -1.101 -1.502 -1.156
H -1.042 0.632 1.033
H 0.962 -1.105 -0.122
H 1.427 1.508 1.060
H 2.644 0.413 0.317

Saddle point (Å), 50 kcal/mol above the start
C -1.416 -0.984 -0.345
C -0.651 0.259 0.048
N 0.716 -0.126 0.388
C 1.594 0.546 1.026
O 0.966 0.889 -1.956
S -0.351 1.455 -1.346
H -1.431 -1.734 0.450
H -2.438 -0.704 -0.582
H -0.973 -1.412 -1.246
H -1.088 0.798 0.888
H 1.078 -0.831 -0.250
H 1.286 1.419 1.583
H 2.625 0.235 0.985

Product (Å), +9 kcal/mol from the start
C -1.140 -0.975 -0.257
C -0.394 0.322 -0.002
N 0.945 0.030 0.481
C 1.221 0.396 1.663
O 0.407 0.275 -2.543
S -0.269 1.349 -1.479
H -1.192 -1.557 0.663
H -2.148 -0.765 -0.607
H -0.618 -1.560 -1.009
H -0.952 0.963 0.696
H 1.345 0.223 -2.329
H 0.503 0.909 2.308
H 2.210 0.200 2.059

Changing bonds at start, saddle and product (Å; atoms numbered as listed): N3–H11 1.01, 1.02, 2.84; C4–O5 1.43, 3.07, 4.29; O5–H11 2.57, 2.42, 0.96